Calculated relative energies of isomers, kcal/mol (electronic energies, gas phase; best shapes found)

isomer,energy
CC/N=C\N=C(/Br)CNC,0
C/C=N/C=N\C(Br)CNC,2 ± 1
C=N/C=N\C(C)(Br)CNC,8 ± 1

isomer,energy
CNC1=CC(C)CC1,0
CNC1C=C(C)CC1,5 ± 1
C=CC(C)C/C=N/C,17 ± 1
C=CC(C)/C=C/NC,21 ± 1

isomer,energy
C=CC(=O)C(=C)CC,0
C=C(C=O)C(=C)CC,3 ± 1
C=C(CC)[C@@]12C[C@@H]1O2,56 ± 1
C=C(CC)C1C[C]O1,64 ± 1

isomer,energy
N[C@@H]1OC(=O)[C@H](O)[C@@H]2C[C@@H]21,0
NC(=O)[C@H]1C[C@H]1[C@@H](O)C=O,2 ± 1
N=C[C@H]1C[C@H]1[C@@H](O)C(=O)O,12 ± 1
NC(OC(=O)C=O)C1CC1,16 ± 1
N[C@H](O)[C@H]1C[C@H]1C(O)=C=O,41 ± 1
N[C@H](O[C]O)[C@H]1C[C@H]1C=O,55 ± 1
NC(O/C(O)=C/O)C1C=C1,72 ± 1

isomer,energy
O=CCC1C=N1,0
C1=NO[C@@H]2C[C@H]12,7 ± 1
C1=CNOC=C1,11 ± 1
C=C/C=C\N=O,20 ± 2
[C]1NO[C@@H]2C[C@H]12,40 ± 1
O=NCC1=CC1,58 ± 1

isomer,energy
CC#CC1=NC(Br)OC(Br)=C1,0
CC#CC1=CC(Br)(Br)OC=N1,1 ± 1
C=C=C=C1CC(Br)(Br)OC=N1,12 ± 1
CC#C/C(C=C(Br)Br)=N/C=O,12 ± 1